Isomers, calculated energies in kcal/mol (gas phase, electronic energies; best shapes found; machine-learned potential, ±0.6 kcal/mol)

C=C/N=C(/CO)SSC < CSC/C=N\C(=S)CO < CSC/C=N/C(=S)CO < CSSC1(CO)CC=N1
0, 1, 2, 7